Isomers by computed energy, kJ/mol (electronic energies, gas phase; best shapes found; from a machine-learned potential, ±3 kJ/mol)

| isomer | energy |
|---|---|
| CC[C@@]1(C=O)C[C@@H](C)C(C)=N1 | 0 |
| C=C1N[C@@](C=O)(CC)C[C@H]1C | 35 |
| CC/C(C=O)=N/C(C)=C(C)C | 91 |

| isomer | energy |
|---|---|
| C=C1COCC1C1=[S+]C=CC1 | 0 |
| C=C(/C=C1\C=CC=[S+]1)COC | 0 |
| C=[O+]CC(=C)Cc1cccs1 | 73 |

| isomer | energy |
|---|---|
| CC1NC=CS1 | 0 |
| CC(N)C=C=S | 62 |
| C=CN/C=C/S | 63 |
| C=CC(N)C=S | 71 |
| C[C@@H]1N[C@@H]1C=S | 94 |
| C/C=[NH+]/C=C/[S-] | 110 |
| CC1N/C1=C/S | 141 |

| isomer | energy |
|---|---|
| BOC(C)NC(C)=O | 0 |
| BOCCNC(C)=O | 24 |
| [BH3-]OC1COC(C)=[NH+]1 | 237 |
| [BH3-][O+]1CC1NC(C)=O | 269 |
| [BH3-][NH+](C(C)=O)C1CO1 | 273 |
| [BH3-][O+]1CC1/N=C(\C)O | 310 |
| [BH3-][OH+]C[C]NC(C)=O | 401 |

| isomer | energy |
|---|---|
| N=C1CC(=O)C=C1CO | 0 |
| N#CCC(=O)/C=C/CO | 44 |
| N#C/C=C(O)\C=C\CO | 56 |
| N#CCC(=O)CC1CO1 | 89 |
| N#CC/C(O)=C/C1CO1 | 105 |
| N#CCC(O)=C=CCO | 140 |
| C=C=NC(C=C=O)CO | 174 |

| isomer | energy |
|---|---|
| N[C@@H]1C(=S)SC[C@@]1(O)Br | 0 |
| NC(=C=S)C(O)(Br)CS | 140 |
| NC1=C([S-])[SH+]CC1(O)Br | 167 |
| N[C@@H]1[C]SSC[C@]1(O)Br | 205 |